Isomers, calculated energies in kcal/mol (electronic energies, gas phase; best shapes found; machine-learned potential)

isomer,energy
C=C1NC=C(N)[SiH2]1,0.0
C=C1N=CC(N)[SiH2]1,2.8 ± 0.5
C=C1NCC(=N)[SiH2]1,5.1 ± 0.5
Cc1[nH]cc(N)[siH]1,6.9 ± 0.5
C[C@@]12N[C@@H]1C(=N)[SiH2]2,25.0 ± 0.5
C=C/[SiH]=C(/N)C=N,25.5 ± 0.5
C=C1[NH+]=CC(N)[SiH-]1,38.4 ± 0.5
C=C1[N-]CC(=[NH2+])[SiH2]1,47.9 ± 2.1

isomer,energy
C=C=CP(C)(C)=O,0.0
C#CCP(C)(C)=O,0.2 ± 0.5
C=P1(C)CC=CO1,16.5 ± 0.5
CP1(C)=CC=CO1,20.0 ± 0.5
C#CC=P(C)(C)O,29.2 ± 0.5
C#CCP(=C)(C)O,38.5 ± 0.5
C#COP(=C)(C)C,54.6 ± 0.5
C[PH+](C)C=C=C[O-],62.4 ± 0.5